Lowest calculated barriers found (electronic energies, gas phase; products apart; from a machine-learned potential)

reaction, barrier, reaction energy (kcal/mol)
C=CC(CC)CC=N >> CC[C@H]1CC=N[C@@H]1C  54.8 ± 0.6  -19.2 ± 0.6
C=CC(CC)CC=N >> CC[C@H]1C=CN[C@@H]1C  58.1 ± 0.6  -13.0 ± 0.6
C=CC(CC)CC=N >> C/C=C\CC.C=C=N  70.4 ± 0.6  +27.2 ± 0.6
C=CC(CC)CC=N >> C#N.C=CC(C)CC  106.0 ± 2.1  +7.5 ± 0.6
C[C@]1(OF)C[C@@]1(O)[SiH3] >> CC(=O)CC(O)[SiH2]F  4.2 ± 0.6  -146.5 ± 0.6